Calculated reactions, lowest barriers found (gas phase, no zero-point energy; reactants and products apart; closed-shell steps only)

reaction, barrier, reaction energy (kJ/mol)
CO/C(COC(C)=O)=N/CC(F)F>>C=C1OCC(NCC(F)F)(OC)O1  264 ± 4  89 ± 4
CO/C(COC(C)=O)=N/CC(F)F>>C=C(O)OC/C(=N\CC(F)F)OC  316 ± 4  117 ± 4
CO/C(COC(C)=O)=N/CC(F)F>>COC/C(=N\CC(F)F)OC.[C-]#[O+]  460 ± 4  119 ± 4
C/N=C(/CC#N)OC>>CN/C(=C\C#N)OC  233 ± 2  -22 ± 2
C/N=C(/CC#N)OC>>C.C=NC(=O)CC#N  277 ± 2  -4 ± 2
CO/C(CCF)=N/CCN>>C=N.C=NC(CCF)OC  263 ± 3  150 ± 3
CO/C(CCF)=N/CCN>>C=C/N=C(\CCF)OC.N  287 ± 3  51 ± 3
CO/C(CCF)=N/CCN>>CO.NCCN=C=CCF  328 ± 3  155 ± 3
CNN(O)COC>>C/N=N/COC.O  139 ± 2  -90 ± 2
CNN(O)COC>>C/N=N\COC.O  160 ± 2  -54 ± 2
CNN(O)COC>>CN.COCN=O  166 ± 2  47 ± 2
CNN(O)COC>>CN[NH+]([O-])COC  316 ± 2  69 ± 2
CO/C(CC(N)=O)=N/Cc1ccc(N)cc1>>CO/C(C)=N/Cc1ccc(N)cc1.N=C=O  358 ± 5  67 ± 5
CO/C(CCl)=N/CSC>>C=NC(CCl)OC.C=S  224 ± 3  158 ± 3
CO/C(CCl)=N/CSC>>CSCN(C)C(=O)CCl  237 ± 3  -67 ± 3
CO/C(CCl)=N/CSC>>C=C(/N=C\SC)OC.Cl  252 ± 3  78 ± 3
C#CCC/N=C(\CBr)OC>>C=C=CC(CBr)(N=C)OC  173 ± 3  56 ± 3
C#CC(CC)N(C)OCN=C>>C#CC(CC)N=C.C=NCO  247 ± 3  -71 ± 3
C#CC(CC)N(C)OCN=C>>C#COCN=C.CC/C=N/C  264 ± 3  -19 ± 3
C=COBC(=C=O)C=N>>C=CO/B=C(/C=N)C=O  181 ± 3  108 ± 3
C=COBC(=C=O)C=N>>O=C1C2=CNCC1OB2  232 ± 3  70 ± 3
C=COBC(=C=O)C=N>>CC1OBC(=C=N)C1=O  305 ± 3  -72 ± 3
C#CC/C(=N/CS(C)(=O)=O)OC>>C#CC/C(=N/CS(=C)(=O)O)OC  276 ± 4  192 ± 4
C#CC/C(=N/CS(C)(=O)=O)OC>>C.C#CCC(=O)/N=C/S(C)(=O)=O  295 ± 4  24 ± 4
COC1=NC1=O.S=C1NNSC=NO1>>CO.O=C1N=C1N1NC(=S)ON=CS1  153 ± 4  -10 ± 4
COC1=NC1=O.S=C1NNSC=NO1>>COC1=NC1(O)n1[nH]scnoc1=S  165 ± 4  -56 ± 4
C=CC(C=C)=C(C)OC>>C=CC1=CCC1(C)OC  147 ± 2  17 ± 2
C=CC(C=C)=C(C)OC>>C=C/C(=C/C)C(=C)OC  155 ± 2  -12 ± 2
C=CC(C=C)=C(C)OC>>C=C/C(=C/CC)C(C)=O  220 ± 2  -95 ± 2
C=CC(C=C)=C(C)OC>>C=CC1(C=C)CC1OC  308 ± 9  51 ± 2